Calculated reactions, lowest barriers found (gas phase, no zero-point energy; relative to separate molecules; products apart, ions in contact; closed-shell steps only; from a machine-learned potential)

product, barrier, reaction energy (kcal/mol)

From CC1(C)CC(=O)OC1(C)O
CC(=O)C(C)(C)CC(=O)O	46.6 ± 0.4	2.8 ± 0.4
C=C(O)C(C)(C)CC(=O)O	59.2 ± 0.4	16.0 ± 0.4
C=C1OC(=O)CC1(C)C.O	70.3 ± 0.4	21.5 ± 0.4
CC(O)(O)C(C)(C)C=C=O	82.2 ± 0.5	31.7 ± 0.4
CC(=O)CC(C)(C)C(=O)O	82.9 ± 0.4	3.1 ± 0.4
C.CC1(C)CC(=O)OC1=O	87.5 ± 0.4	4.9 ± 0.4
CC(=O)OC(=O)CC(C)C	87.5 ± 0.4	6.2 ± 0.4
From C#CC(C)C(=O)/C=N\S
C#CC(C)/C(O)=C/N=S	13.4 ± 0.6	11.8 ± 2.1
CC1=C=COC1/C=N\S	65.3 ± 0.6	36.6 ± 0.6
C#CC=C.O=C/C=N\S	80.5 ± 0.6	30.7 ± 0.6
From CNC1(ON)OCCC1=S
C/N=C(\ON)C(=S)CCO	52.6 ± 0.7	10.9 ± 0.7
C/N=C(/ON)C(=S)CCO	58.8 ± 0.7	10.2 ± 0.7
From CC1=C2OC12S.CCC1(P)CN1
CC[C@]1(P[C@H]2OC(S)=C2C)CN1	4.3 ± 0.8	-74.3 ± 0.8
From CC1SCCCN1C
C/C=[N+](\C)CCC[S-]	47.8 ± 0.6	44.8 ± 0.6
C=CSCCCNC	72.2 ± 0.6	20.1 ± 0.6
C=CCSC(C)NC	73.6 ± 0.6	18.5 ± 0.6
C=[N+](CCC)C(C)[S-]	76.4 ± 0.7	35.7 ± 0.6
C=CCN(C)C(C)S	85.2 ± 0.6	21.7 ± 0.6
From CC(O)N(N)/C(F)=C\O
CC=O.N/N=C(/F)CO	44.3 ± 0.6	4.8 ± 0.7
C=CO.N/N=C(/F)CO	51.9 ± 0.7	14.1 ± 0.7
From C=COC#CC(=O)C(O)Cl
C#C.O=C=CC(=O)C(O)Cl	40.1 ± 0.7	-5.9 ± 0.7
C=COC=C=C=O.O=CCl	41.7 ± 0.7	-1.7 ± 0.7
C=COC#CC(=O)C=O.Cl	45.5 ± 0.7	14.4 ± 0.7
O[C@H](Cl)C1=C=C2O[C@H]2CO1	55.4 ± 0.7	43.6 ± 0.7
C=COC(=C=C=O)C(O)Cl	70.5 ± 0.7	-14.0 ± 0.7
C=COC#CC=O.O=CCl	95.9 ± 0.7	16.7 ± 0.7
From NC(=O)n1cnc(=O)s1.OC1CNCO1
NC(=O)N1C=N[C@](O)(N2CO[C@@H](O)C2)S1	40.2 ± 1.1	4.3 ± 1.1
N[C@](O)(N1CO[C@@H](O)C1)n1cnc(=O)s1	41.8 ± 1.1	3.6 ± 1.1
From C=CC/C=C(/C)N
CC(=N)[C@H]1C[C@H]1C	36.3 ± 0.5	1.4 ± 0.5
CC1=CCC(C)N1	58.9 ± 0.5	-13.4 ± 0.5
C#C.C=CC(C)N	78.9 ± 0.5	46.0 ± 0.5
From C[C@H]1NOCO[C@@H]1C
C[C@@H](N)[C@@H](C)OC=O	60.0 ± 2.1	-46.0 ± 0.6
C=O.CC=N.CC=O	62.0 ± 0.6	6.8 ± 0.6
C=CC(C)NOCO	72.7 ± 0.6	13.9 ± 0.6
C[C@H]1OCO[C@@]1(C)N	79.3 ± 0.6	-36.6 ± 0.6
C/C=C(\C)NOCO	86.9 ± 0.6	10.5 ± 0.6
From C[C@H]1O[C@@H]2CC(=O)CO[C@]12C
C[C@@H](O)[C@]1(C)C=CC(=O)CO1	57.5 ± 0.4	-9.0 ± 0.5
CC1=CCC(=O)CO1.CC=O	66.5 ± 0.4	6.1 ± 0.5
C/C=C(\C)OCC(=O)CC=O	66.6 ± 0.4	7.2 ± 0.5
C=C1O[C@H](C)[C@@]1(C)OCC=O	91.9 ± 0.5	24.4 ± 0.5
From C=C(C)C1NS1.Cn1c(O)nc(=N)n1F
C=C(C)C1N=[S+]1.CN1[N-]C(N)(F)N=C1O	29.3 ± 2.3	-16.5 ± 2.3